Computed reactions and their energies (gas phase, no zero-point energy; products apart; ±0.7 kcal/mol)

product, reaction energy (kcal/mol)

From O=C1OCNC(O)=CC1=S
C=N/C(O)=C\C(=S)C(=O)O	+12.5
O=C1C=C([S-])C(=O)OC[NH2+]1	+22.3
O=C1CC(=S)C(=O)OCN1	-7.7
O=C1C=C(S)C(=O)OCN1	-14.1
O=C=C(S)/C=C(/O)NC=O	+9.5
O=C1S/C1=C/C(O)=N\CO	+29.9
O=C1OCN=C([OH2+])C=C1[S-]	+58.9

From ClCC1CC=N1
C=C/N=C/CCl	-5.5
C#N.C=CCCl	+2.1
ClC1CC=NC1	-23.4
C=C1CC=N1.Cl	+18.5
[C-]#[N+]C(C)CCl	-7.8